Calculated relative energies of isomers, kcal/mol (gas phase, electronic energies; best shapes found; ±0.7 kcal/mol)

C=C/C=C(\C=C\C)CO ≈ C=C/C=C(/C=C/C)CO < C[C@@H]1C=C2COCC[C@H]21 < C=C[C@@H]1C(CO)=C[C@H]1C
0, 0, 6, 14

COS(=O)(=O)OCCC#N < COS(=O)(=O)OCC=C=N < COS(=O)(=O)N=C=CCO
0, 27, 35

O=C=NC1=C2[C@@H](CN=C1)[C@H]2F < O=C=NC1=C2[C@@H](F)[C@@H]2CN=C1 < O=C(F)/N=C1/C=NCC2C=C12 < O=C(F)N[C@@]12C=NC[C@@]13C=C32 < O/C(F)=N\[C@@]12C=NC[C@@]13C=C32
0, 2, 12, 26, 43

CC1=NOC(N=C=O)N1 < CC(/N=C\N=C=O)=N/O < CC1(N=O)NC=NC1=O < CC1(N=O)N=CN=C1O < CC1(N=O)O/C1=N/C=N
0, 13, 21, 31, 71